Loss of hydrogen fluoride, calculated (gas phase, electronic energies; products apart; closed-shell steps only; machine-learned potential, ±2 kJ/mol)

(reaction energy; kJ/mol)
C/N=C\CC(N)(O)F | C/N=C\CC(N)=O.F | -6
CC[C@H](S)[C@@](N)(F)OC | CCC(S)C(=N)OC.F | +40
C[C@](N)(F)O[C@@H]1C=NC1 | CC(=N)OC1C=NC1.F | +36
CC#CS[C]C(=N)F | CC#CS[C]C#N.F | +1
CC#CNC(F)SCC | CC#C/N=C/SCC.F | +18
C=C(Br)[C@H](C=N)[C@@](C)(F)OC | C=C(Br)/C(C=N)=C(/C)OC.F | +63
C[C@]1(F)C[C@]1(O)F | CC1(F)CC1=O.F | +89
CC(F)(CN)CCN | C=C(CN)CCN.F | +76
CC(C)(F)C(S)CS | CC(C)=C(S)CS.F | +66
CCC(F)=C=CP | CCC#CC=P.F | +27
C[C@]1(F)C[C@]1(O)F | C=C1CC1(O)F.F | +107
C[C@]1(F)C[C@]1(O)F | CC1(F)C=C1O.F | +129
CCN(N)CF | F.NN1CCC1 | +89
C[Si](C)(C)O/C=C/CF | C=C=CO[Si](C)(C)C.F | +117
C[C@]1([C@H]2BC2)C[C@@H]1F | CC1(C2BC2)C=C1.F | +158